Easiest reactions found, calculated (gas phase, electronic energies; products apart; closed-shell steps only; from a machine-learned potential, ±1.8 kJ/mol)

reaction, barrier, reaction energy (kJ/mol)
CN[C@@]12C[C@@H]1N2>>C=C(C=N)NC  95  -210
CN[C@@]12C[C@@H]1N2>>CN[C]CC=N  98  -43
CN[C@@]12C[C@@H]1N2>>C=CC(=N)NC  113  -226
CN[C@@]12C[C@@H]1N2>>C=CN[C]NC  115  -92
CN[C@@]12C[C@@H]1N2>>CNC1=NCC1  148  -181
CN[C@@]12C[C@@H]1N2>>CNC1CC=N1  228  -134
CC(=N)C#CCON>>C=C=CC(C)=N.N=O  195  87
CC(=N)C#CCON>>CC(=N)C#CC=O.N  254  -126
CC(=N)C#CCON>>C=C(N)C#CCON  284  19
CC(=N)C#CCON>>C#CCON.CC#N  390  39
CC1N=CC1=O>>C/C=N/C=C=O  129  -4
CC1N=CC1=O>>CC1=NC1C=O  328  39
CC1N=CC1=O>>CC1[NH+]=C=C1[O-]  352  150
CC1N=CC1=O>>C[C@@H]1N2[C][C@@]12O  404  247
CC1N=CC1=O>>C[C@@H]1N2[C][C@]12O  408  252
CC1N=CC1=O>>CC1=C(O)C=N1  409  177